Calculated reactions, lowest barriers found (gas phase, no zero-point energy; relative to separate molecules; products in contact; closed-shell steps only)

CC=C=C(C)C.OC/C=C/NBr
  CC#CC(C)(C)C(CCO)NBr   ΔE -22.6 ± 0.8 kcal/mol   barrier 36.6 ± 0.8 kcal/mol  (addition)
  C/C=C(/OC/C=C/NBr)C(C)C   ΔE -28.5 ± 0.8 kcal/mol   barrier 70.7 ± 0.9 kcal/mol  (addition)

C/C=N/N=C/C.C[C@H](Cl)[C@@H](S)Br
  CC=[N+]=NCC.C[C@H](Cl)[C@@H]([S-])Br   ΔE 45.0 ± 2.2 kcal/mol   barrier 47.8 ± 2.6 kcal/mol  (hydrogen transfer between molecules)
  C/C=N/N[C@@H](C)[C@](S)(Br)[C@H](C)Cl   ΔE -11.9 ± 0.8 kcal/mol   barrier 80.0 ± 0.9 kcal/mol  (addition)

Nc1ccc(CBS)cc1
  NC1=C[C@H]2SBC[C@@H]2C=C1   ΔE 20.2 ± 0.7 kcal/mol   barrier 57.7 ± 0.9 kcal/mol
  SBCC1=C[C@H]2N[C@H]2C=C1   ΔE 45.5 ± 0.7 kcal/mol   barrier 88.8 ± 2.2 kcal/mol
  N=C1C=CC(CBS)=CC1   ΔE 27.3 ± 0.7 kcal/mol   barrier 91.1 ± 2.1 kcal/mol
  NC1=C=CC(CBS)=CC1   ΔE 70.9 ± 0.7 kcal/mol   barrier 105.5 ± 0.7 kcal/mol

COC(=O)CC(N=O)c1ccc(F)cc1
  COC1(O)CC(c2ccc(F)cc2)=NO1   ΔE -12.9 ± 1.1 kcal/mol   barrier 38.7 ± 1.1 kcal/mol